[1,5] shift of a group, calculated reaction energy and barrier (gas phase, no zero-point energy; closed-shell steps only; from a machine-learned potential, ±0.6 kcal/mol)

reaction energy, barrier in kcal/mol
CC1CCNC(=S)C1=C1CC1 | C=C1CSC2=C1C(C)CCN2 | -24.3 | 28.4
C=N/C(C)=C1/CN1 | C=C1NCN=C1C | -49.1 | 32.3
CC1=CC(C)(Cl)N=C1 | CC1=CN=C(Cl)C1C | -0.3 | 45.5
COC(=N)/C=C(/F)OC | CN/C(=C\C(=O)F)OC | -29.8 | 53.3
CC1=CC(C)(Cl)N=C1 | Cc1cc(Cl)n(C)c1 | -5.8 | 54.7
C=C/C(=N\CC)OCC | C=N/C(=C\CC)OCC | 8.0 | 72.1